Calculated relative energies of isomers, kJ/mol (electronic energies, gas phase; best shapes found; ±4 kJ/mol)

isomer,energy
N/C=N/C1=CCC(Cl)(Cl)SC1,0
N=CNC1=CCC(Cl)(Cl)SC1,12
CSC(Cl)(Cl)CC=C=NC=N,141

isomer,energy
CSC[S+]1OC(=S)O/C(C)=C(/Br)O[BH-]1C,0
CSC[BH-](C)[S+]1OC(=S)C(Br)(C(C)=O)O1,78
CSC[BH-](C)[s+]1oc(Br)c(C)oc(=S)o1,155
C=C=C(Br)O[S+](OC(=O)S)[BH-](C)CSC,168